Isomers, calculated energies in kcal/mol (electronic energies, gas phase; best shapes found)

| isomer | energy |
|---|---|
| FCOCCCNC=S | 0.0 |
| FCOC1CCNCS1 | 0.1 ± 0.7 |
| C=NCCC(S)OCF | 17.5 ± 0.7 |
| C=NCSC(C)OCF | 18.8 ± 0.7 |
| FCO/C=C\CNCS | 22.2 ± 0.7 |
| FC/[O+]=C/CCNC[S-] | 76.4 ± 2.1 |